Addition, calculated (electronic energies, gas phase; relative to separate molecules; closed-shell steps only; ±0.8 kcal/mol)

(barrier; kcal/mol)
C=C1C(Cl)N1C.C=C[C@@H]1C[C@H]1Br>>C[C@H](CC1=C(Cl)N1C)[C@@H]1C[C@H]1Br  51.7
CO.COP(=O)(OC)OC>>COP(O)(OC)(OC)OC  30.3
N=C/C(O)=C/O.S=C=CS>>N=CC(=O)C(O)S/C=C\S  27.4
C=C(C)CCF.OC(O)C1NO1>>C[C@@H](CCF)CO[C@H](O)[C@@H]1NO1  61.8
CC(=S)C#CCl.CC(C)(N)N=N>>CC([S-])=C=C(Cl)[N+](=N)C(C)(C)N  23.9
C=C1CCBO1.FC1=C(CS)P1>>F[C@@]1(CC2=CCBO2)P[C@H]1CS  21.0